Loss of carbon dioxide, calculated (gas phase, no zero-point energy; closed-shell steps only; machine-learned potential, ±0.6 kcal/mol)

(barrier; kcal/mol)
C=C=C=C(C#N)C(=O)OC=O | C=C=C=C(C#N)C=O.O=C=O | 59.6
C=C=C=C(C#N)C(=O)OC=O | C=C=CC(=C=O)C#N.O=C=O | 52.2
CC(C)(C)CNC(=O)O | CC(C)(C)CN.O=C=O | 46.0
NOC(=S)CC(=O)O | CC(=S)ON.O=C=O | 73.0
NOC(=S)CC(=O)O | C=C(S)ON.O=C=O | 37.6
CC(C)=C(N)C(=O)O | CC(C)=CN.O=C=O | 80.4